Calculated barriers for different R in [R]C#C with water (addition) (gas phase, no zero-point energy; relative to separate molecules; closed-shell steps only; lowest routes found; from a machine-learned potential)

R = cyclobutyl: C#CC1CCC1.O → O/C=C/C1CCC1

R,barrier / kJ/mol,reaction energy / kJ/mol
hydroxy,212 ± 1,-132 ± 1
bromo,193 ± 1,-140 ± 1
cyclobutyl,240 ± 1,-111 ± 1
dimethylphosphino,221 ± 2,-112 ± 2
ethynyl,218 ± 1,-117 ± 1
trifluoromethoxy,181 ± 2,-160 ± 2
dimethylamino,204 ± 2,-118 ± 2
methoxycarbonyl,197 ± 1,-156 ± 1